Calculated start, saddle point and product (electronic energies, gas phase; machine-learned potential, ±0.5 kcal/mol)

C=CC([O-])(O)Cc1ccco1 → C=CC(=O)CC1(O)C=C[CH-]O1 ([1,3] shift of a group)

20
reactant, positions in Å
C 0.7 -2.6 1.5
C 0.7 -1.5 0.7
C -0.1 -1.5 -0.6
O -0.6 -2.7 -0.9
C -1.1 -0.4 -0.6
C -0.6 1.0 -0.3
C 0.4 1.8 -0.8
C 0.4 3.0 -0.0
C -0.6 2.9 0.9
O -1.2 1.7 0.7
H 1.2 -2.6 2.5
H 0.1 -3.5 1.2
H 1.3 -0.6 1.0
H -1.9 -0.6 0.2
H -1.6 -0.4 -1.6
H 1.1 1.4 -1.6
H 1.1 3.8 -0.2
H -1.0 3.6 1.6
O 1.0 -1.1 -1.6
H 0.9 -1.9 -2.2

20
transition state, 31 kcal/mol above the reactant
C -0.3 -2.8 2.0
C -0.1 -1.7 1.2
C -0.6 -1.8 -0.2
O -0.8 -2.8 -0.7
C -0.9 -0.5 -0.9
C 0.0 0.7 -0.6
C 0.2 1.8 -1.5
C 0.5 2.9 -0.7
C 0.3 2.6 0.6
O -0.1 1.3 0.7
H 0.0 -2.8 3.1
H -0.6 -3.7 1.6
H 0.3 -0.8 1.6
H -1.9 -0.2 -0.6
H -0.9 -0.7 -1.9
H 0.3 1.6 -2.6
H 0.8 3.9 -1.1
H 0.3 3.1 1.5
O 1.5 -0.3 -0.4
H 2.1 0.2 -1.0

20
product, 25 kcal/mol relative to the reactant
C -0.7 -2.7 2.1
C -0.4 -1.7 1.3
C -0.7 -1.7 -0.1
O -1.0 -2.7 -0.7
C -0.7 -0.4 -0.8
C 0.6 0.5 -0.6
C 0.8 1.6 -1.6
C 0.4 2.8 -0.8
C 0.3 2.5 0.5
O 0.5 1.1 0.7
H -0.5 -2.7 3.2
H -1.0 -3.6 1.6
H -0.0 -0.8 1.8
H -1.5 0.3 -0.5
H -0.8 -0.6 -1.9
H 0.5 1.5 -2.6
H 0.3 3.8 -1.2
H 0.2 3.1 1.4
O 1.7 -0.4 -0.6
H 2.4 0.1 -0.9

Bond lengths, start to saddle to product (Å; atoms in order): C3–O19 1.51, 2.56, 2.72; C6–O19 2.91, 1.85, 1.42